[R]C1C=C(O)C1 (ring opening): computed barriers for 6 substituents R (gas phase, no zero-point energy; lowest routes found; from a machine-learned potential)

R = propargyl: C#CCC1C=C(O)C1 → C#CC/C=C/C(=C)O

| R | barrier (kJ/mol) | reaction energy (kJ/mol) |
|---|---|---|
| amino | 100 ± 2 | -58 ± 2 |
| fluoro | 135 ± 2 | -26 ± 2 |
| chloro | 138 ± 2 | -30 ± 2 |
| H | 152 ± 1 | -40 ± 1 |
| propargyl | 153 ± 1 | -35 ± 1 |
| cyanomethyl | 154 ± 2 | -37 ± 2 |